Partners for CS(=O)(=O)C1CN1: lowest calculated barriers found (electronic energies, gas phase; relative to separate molecules; closed-shell steps only; machine-learned potential)

| partner | products | barrier (eV) | reaction energy (eV) |
|---|---|---|---|
| hydroxyborane | C[SH](=O)(OBO)C1CN1 | 1.32 ± 0.03 | 0.66 ± 0.03 |
| hydrogen chloride | CS(=O)(=O)C(Cl)CN | 1.87 ± 0.02 | -1.14 ± 0.02 |
| silane | C[SH](=O)(O[SiH3])C1CN1 | 1.89 ± 0.03 | 0.96 ± 0.03 |
| methanol | COS(C)(=O)(O)C1CN1 | 2.00 ± 0.03 | 1.83 ± 0.03 |
| hydrazine | CS(=O)(O)(NN)C1CN1 | 2.28 ± 0.03 | 1.95 ± 0.03 |
| phosphine | CS(=O)(O)(P)C1CN1 | 2.56 ± 0.02 | 2.18 ± 0.03 |
| isoprene | C=CC(C)(C)CS(=O)(=O)C1CN1 | 2.64 ± 0.09 | -0.75 ± 0.04 |
| cyclopentadiene | CS(=O)(OC1C=CCC1)=C1CN1 | 2.82 ± 0.04 | 2.02 ± 0.04 |